Lowest calculated barriers found (gas phase, electronic energies; reactants and products apart; closed-shell steps only)

{
 "reactant": "O[C@@H]1C[C@]2(Cl)CC[C@H]1S2",
 "reactions_kcal_mol": [
  {
   "product": "O[C@@H]1C=C(Cl)CC[C@H]1S",
   "barrier": 64,
   "reaction_energy": 7,
   "error": 2
  },
  {
   "product": "C[C@]1(Cl)CC[C@H](C=O)S1",
   "barrier": 83,
   "reaction_energy": 1,
   "error": 1
  },
  {
   "product": "Cl.O[C@@H]1CC2=CC[C@H]1S2",
   "barrier": 90,
   "reaction_energy": 72,
   "error": 1,
   "type": "loss of hydrogen chloride"
  },
  {
   "product": "ClC12CC[C-]3C(C1)[S+]32.O",
   "barrier": 93,
   "reaction_energy": 74,
   "error": 1,
   "type": "loss of water"
  }
 ]
}
{
 "reactant": "C=C(C)C(=N)C(C)F",
 "reactions_kcal_mol": [
  {
   "product": "CC1=C(C(C)F)NC1",
   "barrier": 50,
   "reaction_energy": 17,
   "error": 1,
   "type": "ring closure (ring of 4)"
  },
  {
   "product": "C=CC(=N)C(=C)C.F",
   "barrier": 64,
   "reaction_energy": 13,
   "error": 1,
   "type": "loss of hydrogen fluoride"
  },
  {
   "product": "C=CF.CC(C)=C=N",
   "barrier": 72,
   "reaction_energy": 36,
   "error": 1
  },
  {
   "product": "C=C(C)C#N.CCF",
   "barrier": 103,
   "reaction_energy": 7,
   "error": 1
  }
 ]
}
{
 "reactant": "NC(F)/N=C1/OC1=S",
 "reactions_kcal_mol": [
  {
   "product": "NC(F)/N=C1\\SC1=O",
   "barrier": 8,
   "reaction_energy": -19,
   "error": 1,
   "type": "[1,3] shift of a group"
  },
  {
   "product": "N/C(F)=N/C(=O)C=S",
   "barrier": 18,
   "reaction_energy": -39,
   "error": 1
  },
  {
   "product": "F.N=C/N=C1/OC1=S",
   "barrier": 43,
   "reaction_energy": 14,
   "error": 1,
   "type": "loss of hydrogen fluoride"
  }
 ]
}
{
 "reactant": "C=CC1(F)CN1.C[C@@H]1[C@H](C)[C@H]1S",
 "reactions_kcal_mol": [
  {
   "product": "C[C@@H]1[C@H](C)[C@H]1S[C@@H](C)[C@@]1(F)CN1",
   "barrier": 60,
   "reaction_energy": -26,
   "error": 1,
   "type": "addition"
  }
 ]
}
{
 "reactant": "C=C(CC)/C(CC)=N\\C",
 "reactions_kcal_mol": [
  {
   "product": "CCC1=C(CC)N(C)C1",
   "barrier": 58,
   "reaction_energy": 14,
   "error": 1,
   "type": "ring closure (ring of 4)"
  },
  {
   "product": "C=N[C@@]1(CC)C[C@@H]1CC",
   "barrier": 63,
   "reaction_energy": 10,
   "error": 2
  },
  {
   "product": "C=C.C=C=C(CC)NC",
   "barrier": 71,
   "reaction_energy": 43,
   "error": 1,
   "type": "loss of ethylene"
  },
  {
   "product": "C=C=C(CC)N=C.CC",
   "barrier": 89,
   "reaction_energy": 37,
   "error": 1,
   "type": "loss of ethane"
  }
 ]
}
{
 "reactant": "C/N=C(/C)C=N.FC1=NCSC1",
 "reactions_kcal_mol": [
  {
   "product": "C/N=C(/C)CNC1(F)CSC=N1",
   "barrier": 28,
   "reaction_energy": -23,
   "error": 1,
   "type": "addition"
  },
  {
   "product": "C/N=C(C)\\C=N/C1(F)CSCN1",
   "barrier": 38,
   "reaction_energy": -13,
   "error": 1,
   "type": "addition"
  },
  {
   "product": "C=N[C@@](C)(C=N)[C@]1(F)CSCN1",
   "barrier": 42,
   "reaction_energy": -15,
   "error": 1,
   "type": "addition"
  },
  {
   "product": "C=N[C@@](C)(C=N)N1CSC[C@@H]1F",
   "barrier": 45,
   "reaction_energy": -8,
   "error": 1,
   "type": "addition"
  }
 ]
}
{
 "reactant": "CC1=C(O)C(=N)O1",
 "reactions_kcal_mol": [
  {
   "product": "CC(=O)C(O)=C=N",
   "barrier": 16,
   "reaction_energy": -10,
   "error": 1,
   "type": "ring opening"
  },
  {
   "product": "CC#CO.N=C=O",
   "barrier": 52,
   "reaction_energy": 4,
   "error": 1,
   "type": "retro-[2+2] cycloaddition"
  },
  {
   "product": "CC(=O)C=O.[C-]#[NH+]",
   "barrier": 63,
   "reaction_energy": 0,
   "error": 1
  }
 ]
}
{
 "reactant": "C[C@@H]1CCC(O)(O)[C@@H]1O",
 "reactions_kcal_mol": [
  {
   "product": "C[C@@H]1CCC(=O)[C@@H]1O.O",
   "barrier": 44,
   "reaction_energy": 8,
   "error": 1,
   "type": "loss of water"
  },
  {
   "product": "C[C@@H]1CC=C(O)[C@@H]1O.O",
   "barrier": 66,
   "reaction_energy": 20,
   "error": 1,
   "type": "loss of water"
  },
  {
   "product": "CC[C@@H](C)[C@@H](O)C(=O)O",
   "barrier": 72,
   "reaction_energy": -8,
   "error": 1
  },
  {
   "product": "CC(CO)CCC(=O)O",
   "barrier": 79,
   "reaction_energy": -8,
   "error": 1
  },
  {
   "product": "CC1CCC(O)(O)C1=O.[H][H]",
   "barrier": 86,
   "reaction_energy": 23,
   "error": 1,
   "type": "loss of hydrogen"
  }
 ]
}